Isomers, calculated energies in eV (gas phase, no zero-point energy; best shapes found; machine-learned potential, ±0.03 eV)

C=CC(=O)OCS(C)=O < [CH2-][S+]1COC(=O)CCO1 < C=CC(=O)OC[S+]([CH2-])O < C[S+]1[CH-]OC(=O)CCO1 < C=CC1(O)OC[S+]([CH2-])O1 < C=CC(=O)O[CH-][S+](C)O < C=C=C(O)OCS(C)=O < C=CC1(O)O[CH-][S+](C)O1
0.00, 1.01, 1.17, 1.20, 1.32, 1.35, 1.69, 2.25

---

CBOC(C)CF < CBOCCCF < BOC(CC)CF < C[BH2-][OH+]C/C=C/F < C[BH2-][O+]1CC(F)C1 < C[BH2-][O+]1CC1CF
0.00, 0.14, 0.53, 2.51, 2.77, 2.96